Calculated barriers for different R in [R]c1ccccn1 with nitrone ([3+2] cycloaddition) (gas phase, electronic energies; relative to separate molecules; lowest routes found; ±0.04 eV)

R = methyl: C=[N+](C)[O-].Cc1ccccn1 → CC1=C[C@H]2ON(C)C[C@H]2C=N1

| R | barrier relative to R = H (eV) | reaction energy (eV) |
|---|---|---|
| formyl | -0.05 | 0.09 |
| trifluoromethyl | -0.03 | 0.01 |
| H | 0.00 | 0.06 |
| methyl | 0.07 | 0.03 |
| hydroxymethyl | 0.08 | 0.08 |
(R = H: 1.04 eV)